Computed reactions, easiest found (gas phase, no zero-point energy; products apart; closed-shell steps only; machine-learned potential, ±0.7 kcal/mol)

{"reactant": "COCC(CC#N)CC=O", "reactions_kcal_mol": [{"product": "COC[C@H]1C=C=N[C@H](O)C1", "reaction_energy": 49, "barrier": 61}, {"product": "COCC(/C=C/O)CC#N", "reaction_energy": 10, "barrier": 69, "type": "[1,3] hydrogen shift"}, {"product": "C=C=N.COC/C=C/C=O", "reaction_energy": 49, "barrier": 69}, {"product": "C=C(CC#N)CC=O.CO", "reaction_energy": 18, "barrier": 75, "type": "loss of methanol"}, {"product": "COC[C@H]1C[C]N[C@@H]1C=O", "reaction_energy": 42, "barrier": 79}, {"product": "COCC1C=COC(=N)C1", "reaction_energy": 5, "barrier": 79}, {"product": "CO[C@H]1N[C]C[C@H]1CC=O", "reaction_energy": 37, "barrier": 92}, {"product": "COCC(C=C=N)CC=O", "reaction_energy": 28, "barrier": 94}, {"product": "COCC1(CC=O)CC1=N", "reaction_energy": 39, "barrier": 117}]}